Easiest calculated reactions found for OCC/C=C/CCl, by partner (gas phase, electronic energies; relative to separate molecules; ±0.6 kcal/mol)

barrier and reaction energy in kcal/mol
ozone → OCC[C@H]1OOO[C@@H]1CCl   5   -58
formonitrile oxide → OCC[C@H]1ON=C[C@@H]1CCl   13   -48
hydroxyborane → OBC(CCO)CCCl   16   -32
formic acid → O=COC(CCO)CCCl   31   -17
hydrogen bromide → OCCCC(Br)CCl   35   -22
methanethiol → CSC(CCl)CCCO   43   -23
hydrogen cyanide → C=NC(/C=C\Cl)CCO   45   -1